[R]CC(=O)CC(F)F: calculated barriers against R (gas phase, electronic energies; products apart; closed-shell steps only; lowest routes found; ±0.7 kcal/mol)

R = cyclobutyl: O=C(CC(F)F)CC1CCC1 → CC(F)F.O=C=CC1CCC1

| R | barrier (kcal/mol) | reaction energy (kcal/mol) |
|---|---|---|
| cyclobutyl | 88.3 | 25.6 |
| isopropyl | 88.7 | 26.2 |
| H | 91.3 | 25.3 |
| difluoromethyl | 91.3 | 26.3 |
| chloromethyl | 92.7 | 26.6 |
| methoxymethyl | 93.6 | 26.3 |